Computed reactions, easiest found (electronic energies, gas phase; products apart)

**NC(=S)CCCO**
- NC1(S)CCCO1: energy change 27 ± 2 kJ/mol; activation energy 155 ± 2 kJ/mol
- N=C(S)CCCO: energy change 53 ± 2 kJ/mol; activation energy 170 ± 2 kJ/mol
- [NH3+]C1([S-])CCCO1: energy change 120 ± 2 kJ/mol; activation energy 216 ± 2 kJ/mol
- N/C(S)=C\CCO: energy change 72 ± 2 kJ/mol; activation energy 237 ± 2 kJ/mol
- C=CCC(N)=S.O: energy change 58 ± 2 kJ/mol; activation energy 298 ± 2 kJ/mol
- NC1(O)CCCS1: energy change -12 ± 2 kJ/mol; activation energy 302 ± 2 kJ/mol
- O.S=C1CCCN1: energy change -2 ± 2 kJ/mol; activation energy 333 ± 2 kJ/mol
- CC1CC(=S)N1.O: energy change 76 ± 2 kJ/mol; activation energy 346 ± 2 kJ/mol
- NC1CCCOS1: energy change 84 ± 2 kJ/mol; activation energy 374 ± 9 kJ/mol
- CCCO.N=C=S: energy change 79 ± 2 kJ/mol; activation energy 377 ± 2 kJ/mol
- NC(=S)CCC=O.[H][H]: energy change 99 ± 2 kJ/mol; activation energy 389 ± 2 kJ/mol
- C=O.CCC(N)=S: energy change 88 ± 2 kJ/mol; activation energy 403 ± 2 kJ/mol